Computed reactions, easiest found (gas phase, no zero-point energy; products apart; machine-learned potential, ±0.4 kcal/mol)

product, reaction energy, barrier (kcal/mol)

**CC=C=C1C(=O)CC1C**
C=CCC(=O)C#CCC	3.1	52.3
C=CC.CC=C=C=C=O	34.2	55.1
C=CC#CC(C)CC=O	3.9	64.5
CC1CC(O)=C1C1=CC1	29.2	66.0
CC=C=CC(C)C=C=O	5.2	77.4
C=CCC(=O)C=C=CC	-0.7	79.4
CC=C=C1C(O)=CC1C	14.8	83.1